Calculated relative energies of isomers, kJ/mol (electronic energies, gas phase; best shapes found)

C=C(Cl)/C=C/C=S < ClC1=C=CCSC1 < ClC1C#CCSC1
0, 103 ± 2, 150 ± 2

---

CC1=C(C)C(=S)CS1 < CC1=CCSCC1=S < C=C1C(=S)CSC1C < C=C1CCSCC1=S < C[C@]12C[C@H]1SCC2=S < C[C@]12C[C@H]1SC=C2S < CC1(C(=S)CS)C=C1
0, 47 ± 2, 63 ± 2, 69 ± 2, 87 ± 2, 92 ± 2, 275 ± 2

---

N#CC1CC=CC1 < C1=C[C@H]2C[C@@H]1C=N2 ≈ C=C[C@H]1C[C@H]1C#N < C=C=CCCC#N < C=C[C]/N=C\C=C < C=CC1CC=C=N1
0, 95 ± 9, 95 ± 9, 117 ± 9, 268 ± 9, 370 ± 9

---

C=C1CCC(N)CC1=O < C=C(N)CCC(C)=C=O < C[C@]12CC[C@H](N)[C@H]1C2=O < C=C=CCC(N)CC=O < O=C1C[C@H]2CC[C@H]1CN2
0, 89 ± 3, 120 ± 3, 154 ± 3, 507 ± 3

---

C=CNCC(=O)C(N)=O < N=C1OC[C@H]2NC[C@@H]1O2 < N=C=C1CNC(CO)O1 < NC1=C2CNC(CO1)O2 < C=C([O-])C(=[NH2+])OCC=N
0, 52 ± 3, 184 ± 3, 193 ± 3, 200 ± 3

---

CC1(C)C[SiH2]C(N)=CN1N < C=C(C)C[SiH2]/C(N)=C\NN < CC1(C)C[SiH-]C(N)C=[N+]1N
0, 62 ± 3, 138 ± 3